Computed activation energies (electronic energies, gas phase; relative to separate molecules)

Reactions of O/C(=C\CNS)NP

| product | barrier (kcal/mol) |
|---|---|
| C=CC(=O)NP.NS | 20.8 ± 0.6 |
| OC1(NP)CCNS1 | 44.8 ± 0.6 |
| NP.O=C=CCNS | 45.4 ± 0.6 |
| C=CC(O)NP.N=S | 54.9 ± 0.6 |
| O.PN=C=CCNS | 63.8 ± 0.6 |

* * *

Reactions of C[C@]1(F)OCCN[C@@H]1O

| product | barrier (kcal/mol) |
|---|---|
| CC(F)(C=O)OCCN | 51.4 ± 0.6 |
| CC1(F)C=NCCO1.O | 55.6 ± 0.6 |

* * *

Reactions of C=C(Cl)OCO.CP1NCC1O

| product | barrier (kcal/mol) |
|---|---|
| CP1NC[C@H]1O[C@@](C)(Cl)OCO | 45.8 ± 0.8 |
| CP1NC[C@H]1OC[C@@H](Cl)OCO | 62.0 ± 0.8 |

* * *

Reactions of C=CC(C(N)=O)S(C)=O

| product | barrier (kcal/mol) |
|---|---|
| C/C=C/C(N)=O.C=S=O | 38.8 ± 0.6 |
| C=C/C=C(\N)O.C=S=O | 45.6 ± 0.6 |
| C=CC(C(=N)O)S(C)=O | 49.7 ± 0.6 |
| C=C[CH-][S+](C)O.N=C=O | 50.7 ± 0.7 |
| C/C=C\S(C)=O.N=C=O | 62.7 ± 0.7 |
| C=CC1[S+]([CH2-])OC1(N)O | 65.6 ± 0.6 |
| C[S+]1OCC/C1=C(\N)[O-] | 80.8 ± 0.6 |

* * *

Reactions of OCCCCC(O)S

| product | barrier (kcal/mol) |
|---|---|
| O.OCCCCC=S | 41.5 ± 0.6 |
| O=CCCCCO.S | 47.7 ± 0.6 |
| O/C=C/CCCO.S | 61.6 ± 0.6 |
| C=CCCC(O)S.O | 71.7 ± 0.6 |
| CCCCO.OC=S | 76.0 ± 0.6 |
| C=O.CCCC(O)S | 93.4 ± 0.6 |

* * *

Reactions of CCCOC(=S)CCl

| product | barrier (kcal/mol) |
|---|---|
| C=CC.O=C(S)CCl | 46.0 ± 0.6 |
| CCCO/C(S)=C\Cl | 61.2 ± 0.6 |
| CCCO/C(S)=C/Cl | 69.1 ± 0.6 |
| CCC=O.S=CCCl | 74.5 ± 0.6 |
| CCCO.S=C=CCl | 81.3 ± 0.6 |

* * *

Reactions of CC#C/C=C\C[SiH3]

| product | barrier (kcal/mol) |
|---|---|
| C=CC=C=C(C)[SiH3] | 40.5 ± 0.5 |
| CC=C=C/C=C\[SiH3] | 49.8 ± 0.5 |
| C/C=C1/C=CC[SiH2]1 | 49.9 ± 0.5 |
| CC=C=CC1C[SiH2]1 | 51.9 ± 0.6 |
| CC1=C=CCC[SiH2]1 | 63.6 ± 0.6 |

* * *

Reactions of C=C(CCS)C(C)(O)CCC

| product | barrier (kcal/mol) |
|---|---|
| C=C(C)C(C)(O)CCC.C=S | 51.6 ± 2.1 |
| CCC[C@]1(C)O[C@@]1(C)CCS | 66.2 ± 0.8 |
| C.C=C(CCS)C(=O)CCC | 86.8 ± 0.8 |
| C=C(CCS)C(C)=O.CCC | 88.5 ± 0.8 |
| C=C([C@H](C)S)[C@](C)(O)CCC | 139.1 ± 0.9 |